Computed reactions, easiest found (gas phase, no zero-point energy; products apart, ions in contact; closed-shell steps only; ±0.8 kcal/mol)

reactant: C=CCC#[N+]CO
product: C=CCC#[NH+].C=O
barrier: 19.4 kcal/mol
reaction energy: 2.7 kcal/mol

reactant: C=CCC#[N+]CO
product: C=CC=C=NC[OH2+]
barrier: 42.7 kcal/mol
reaction energy: 36.9 kcal/mol

reactant: C=CCC#[N+]CO
product: C=CC1C=NC[OH+]1
barrier: 50.5 kcal/mol
reaction energy: 12.8 kcal/mol

reactant: CN[C@@H](O)[C@](N)(CNN)PO
product: C=NN.CNC(O)[C-]([NH3+])PO
barrier: 47.5 kcal/mol
reaction energy: 53.1 kcal/mol

reactant: CN[C@@H](O)[C@](N)(CNN)PO
product: CN[C@@H](O)[C@]([NH3+])(CNN)[P-]O
barrier: 48.4 kcal/mol
reaction energy: 27.3 kcal/mol

reactant: CN[C@@H](O)[C@](N)(CNN)PO
product: C/N=C/C(N)(CNN)PO.O
barrier: 52.2 kcal/mol
reaction energy: 7.2 kcal/mol

reactant: CN[C@@H](O)[C@](N)(CNN)PO
product: CN[C@@H](O)[C@]1(N)CP1O.NN
barrier: 69.8 kcal/mol
reaction energy: 13.8 kcal/mol